Retro-[2+2] cycloaddition, calculated (electronic energies, gas phase; closed-shell steps only; machine-learned potential)

(barrier; kcal/mol)
- C[C@@]12NC[C@]1(Cl)[C@H](C(=O)S)O2 → CC1=C(Cl)CN1.O=CC(=O)S: 30.3 ± 0.8
- CC[C@@H](CO)[C@H]1CON1 → C=O.CCC(C=N)CO: 39.7 ± 2.1
- N#CC1(O[SiH3])CNS1 → C=N.N#CC(=S)O[SiH3]: 51.0 ± 2.1
- C=C=C(C)C(=O)[C@@H]1C[C@@H](S)O1 → C=C=C(C)C(=O)C=C.O=CS: 57.9 ± 0.8
- C[C@@H](Cl)C[C@H]1CCO1 → C=C.CC(Cl)CC=O: 65.0 ± 0.6
- CCC1(CN)CCN1 → C=C(CC)CN.C=N: 79.0 ± 0.6